Isomers, calculated energies in kcal/mol (electronic energies, gas phase; best shapes found; ±0.6 kcal/mol)

isomer,energy
C=NOC(C)C(=O)F,0
CC1=C(F)OCNO1,22
C/C=C(\F)OCN=O,40
[CH]NOC(C)C(=O)F,42
C=[NH+]O/C(C)=C(/[O-])F,56

---

isomer,energy
ClPC1=CC=COC1Cl,0
C=C1C=C(PCl)C(Cl)O1,2
C=C/C=C(/PCl)C(=O)Cl,2
Cl/P=C1/[C@H](Cl)O[C@@H]2C[C@H]12,16
ClPC1=C(Cl)O[C@@H]2C[C@H]12,17
O=C(Cl)C(PCl)C1C=C1,37

---

isomer,energy
C=C(O)/C(C)=C/C=N,0
C=C(O)C(=C)/C=N/C,8
C=C(C(C)=O)C1CN1,9
C=C(O)C(=C)C1CN1,21
OC1=C(C2CN2)CC1,24
C=C1[C@@H]2CN2[C@@]1(C)O,29
C[C@@]1([C@H]2CN2)CC1=O,34
C=[NH+][CH-]C(=C)C(=C)O,37

---

isomer,energy
CCC(=N)C(F)SC,0
CC/C(N)=C(\F)SC,2
C/C=C(\[NH3+])[C-](F)SC,61

---

isomer,energy
Cl[C@]12CO[C@H](C1)C2,0
OCC1(Cl)C=CC1,3
C=COCC(=C)Cl,5
CC1(Cl)C[C]OC1,25
CC1(Cl)C=[O+][CH-]C1,28

---

isomer,energy
CC(=C=O)CN,0
NCC1CC1=O,19
C=C=C(O)CN,20
NCC1=C(O)C1,40

---

isomer,energy
C#CC(=O)C(C)Br,0
C#C/C(Br)=C(/C)O,2
C#C/C(O)=C(/C)Br,7
CC(Br)=C=C=CO,14
C=C1O/C1=C(\C)Br,24

---

isomer,energy
CCC1=NCCOB1O,0
CCC1=NCB(O)OC1,0
C=NC1(CC)COB1O,27
C=NC(CC)COB=O,28

---

isomer,energy
C[C@@H]1CC[C@](C)(F)N1,0
C/C=N/C(C)(F)CC,11
C=CNC(C)(F)CC,17

---

isomer,energy
C[C@H](Cl)[C@H](C)C=S,0
CCC(Cl)CC=S,1
C[C@@H]1[C@@H](S)C[C@@H]1Cl,5